Calculated reaction energies (electronic energies, gas phase; reactants and products apart)

Start: CCCN=N
→ C=C.C=NN: ΔE = 103 ± 1 kJ/mol  (loss of ethylene)
→ CC/C=N/N: ΔE = -20 ± 1 kJ/mol  ([1,3] hydrogen shift)
→ C=[N+]([NH-])CC: ΔE = 82 ± 2 kJ/mol  ([1,2] shift of a group)
→ C=NNCC: ΔE = 10 ± 1 kJ/mol  ([1,3] shift of a group)

---

Start: BSCC=S.C/C(=C/Br)CN
→ C[C@@H](CN)[C@H](Br)BSCC=S: ΔE = -140 ± 3 kJ/mol  (addition)
→ BSCCSC(Br)/C(C)=C/N: ΔE = -128 ± 3 kJ/mol  (addition)
→ BSC[C@@H](S)[C@@H](Br)C(=C)CN: ΔE = -96 ± 3 kJ/mol  (addition)
→ BSCCSC(Br)C(=C)CN: ΔE = -91 ± 3 kJ/mol  (addition)
→ BS/C=C\SC(C)(CN)CBr: ΔE = -96 ± 3 kJ/mol  (addition)
→ BS/C=C/SC(C)(CN)CBr: ΔE = -105 ± 3 kJ/mol  (addition)

---

Start: NC12NCN=C=C1CCO2
→ N=C1NCN=C=C1CCO: ΔE = 23 ± 3 kJ/mol
→ N/C1=N/CNC#CCCO1: ΔE = -9 ± 3 kJ/mol